Computed reactions, easiest found (electronic energies, gas phase; relative to separate molecules; products apart, ions in contact; closed-shell steps only)

Reactions of [O-]/C(F)=C\c1ccc(C(F)(F)F)cc1

| product | barrier (eV) | reaction energy (eV) |
|---|---|---|
| F.[O-]C#Cc1ccc(C(F)(F)F)cc1 | 1.57 ± 0.04 | 0.84 ± 0.04 |

* * *

Reactions of NCC1C=NC1.OC1=C(S)CC1

| product | barrier (eV) | reaction energy (eV) |
|---|---|---|
| NC[C@H]1C=N[C@@H]1[C@]1(O)CC[C@H]1S | 1.36 ± 0.04 | -1.23 ± 0.04 |

* * *

Reactions of CC[C@H]1C[C@]1(C)[SiH3]

| product | barrier (eV) | reaction energy (eV) |
|---|---|---|
| C/C=C/CC(C)[SiH3] | 3.23 ± 0.09 | -0.20 ± 0.02 |
| C=C([SiH3])C(C)CC | 3.24 ± 0.02 | -0.25 ± 0.02 |

* * *

Reactions of C=CN/C(=C\F)OC=C

| product | barrier (eV) | reaction energy (eV) |
|---|---|---|
| C=CN=C=CF.CC=O | 2.18 ± 0.03 | 0.92 ± 0.03 |
| F/C=C1\N=CCCCO1 | 2.46 ± 0.03 | -0.74 ± 0.03 |
| C=CO[C@H]1N=CC[C@@H]1F | 3.50 ± 0.03 | -1.08 ± 0.03 |

* * *

Reactions of C=C(O)C(C)=C=C=O

| product | barrier (eV) | reaction energy (eV) |
|---|---|---|
| C=C1OC(O)=C=C1C | 2.67 ± 0.01 | 0.83 ± 0.01 |
| CC(=O)C(C)=C=C=O | 2.79 ± 0.02 | -0.24 ± 0.02 |

* * *

Reactions of CO/N=C(\O)P1CO1

| product | barrier (eV) | reaction energy (eV) |
|---|---|---|
| CON([C]O)P1CO1 | 1.80 ± 0.02 | 1.18 ± 0.02 |
| CO/N=C(\O)PC=O | 2.61 ± 0.09 | 0.02 ± 0.02 |